Calculated reactions, lowest barriers found (electronic energies, gas phase; products apart; ±0.7 kcal/mol)

**C=C1CC[SiH2]C(=O)C(=O)C1**
- C=C1CC[SiH2]C(=C=O)OC1: barrier 48.1 kcal/mol   energy change 17.4 kcal/mol  ([3,3] sigmatropic shift)
- C=C1CC[SiH2]C(=O)C1.[C-]#[O+]: barrier 51.1 kcal/mol   energy change -2.8 kcal/mol  (loss of carbon monoxide)
- C=C1C=C2OC2(O)[SiH2]CC1: barrier 59.8 kcal/mol   energy change 29.6 kcal/mol
- C=C1CC[Si@@H]2O[C@@H]2C(=O)C1: barrier 61.6 kcal/mol   energy change -13.7 kcal/mol
- C=C1C=C(O)C(=O)[SiH2]CC1: barrier 66.4 kcal/mol   energy change -4.5 kcal/mol  ([1,3] hydrogen shift)
- C=C=CC[SiH2]C(=O)C(=C)O: barrier 68.7 kcal/mol   energy change 27.4 kcal/mol
- C=C1CC[SiH2]C(=O)C1C=O: barrier 78.7 kcal/mol   energy change -1.3 kcal/mol